Calculated reactions and barriers (gas phase, no zero-point energy; products apart; closed-shell steps only; from a machine-learned potential)

reactant: CC=C=NC(=[O:1])[CH:2](C)[CH2:3][OH:4]
product: CC=C=N/C([OH:1])=[CH:2]/C.[CH2:3]=[O:4]
bonds: broken C2-C3, O4-H5; formed O1-H5
barrier: 1.98 ± 0.03 eV
reaction energy: 1.55 ± 0.03 eV

reactant: CC(CO)[C:3](N=[C:2]=C[CH3:1])=[O:4]
product: C[C@H](CO)[C@:3]1([OH:4])N=[C:2]1C=[CH2:1]
bonds: broken C1-H5; formed C2-C3, O4-H5
barrier: 2.87 ± 0.03 eV
reaction energy: 0.96 ± 0.03 eV

reactant: CC=C=NC(=[O:1])[CH:2](C)CO
product: CC=C=N/C([OH:1])=[C:2](\C)CO
bonds: broken C2-H3; formed O1-H3
barrier: 3.20 ± 0.03 eV
reaction energy: 0.59 ± 0.03 eV

reactant: CC(C[OH:3])C(=O)N=[C:2]=[CH:1]C
product: CC(C[O:3][CH2:1]C)C(=O)[N+]#[C-:2]
bonds: broken C1-C2, O3-H4; formed C1-O3, C1-H4
barrier: 4.07 ± 0.03 eV
reaction energy: 0.29 ± 0.03 eV

reactant: CC=C=NC(=O)[CH:1](C)[CH2:2][OH:3]
product: CC=C=NC(=O)[CH2:1]C.[CH2:2]=[O:3]
bonds: broken C1-C2, O3-H4; formed C1-H4
barrier: 4.12 ± 0.03 eV
reaction energy: 0.90 ± 0.03 eV

---

reactant: OC([OH:1])=[N:2]CC1CCO1
product: OC(=[O:1])[NH:2]CC1CCO1
bonds: broken O1-H3; formed N2-H3
barrier: 1.40 ± 0.03 eV
reaction energy: -0.73 ± 0.03 eV

reactant: C1CC(CN=[C:2]([OH:1])[OH:3])O1
product: C1CC(CN=[C:2]=[O:1])O1.[OH2:3]
bonds: broken O1-H4, C2-O3; formed O3-H4
barrier: 1.96 ± 0.03 eV
reaction energy: 0.30 ± 0.03 eV

reactant: OC(=N[CH2:2][CH:3]1CC[O:4]1)[OH:1]
product: OC(/N=[CH:2]\[CH2:3]CC[OH:4])=[O:1]
bonds: broken O1-H5, C2-H6, C3-O4; formed C3-H6, O4-H5
barrier: 2.06 ± 0.03 eV
reaction energy: -0.97 ± 0.03 eV

reactant: OC(O)=NC[CH:1]1[CH2:2][CH2:3][O:4]1
product: OC(O)=NC[CH:1]=[CH2:2].[CH2:3]=[O:4]
bonds: broken C1-O4, C2-C3
barrier: 2.47 ± 0.03 eV
reaction energy: 0.74 ± 0.03 eV

reactant: OC(O)=NC[CH:1]1[CH2:2][CH2:3][O:4]1
product: OC(O)=NC[CH:1]=[O:4].[CH2:2]=[CH2:3]
bonds: broken C1-C2, C3-O4
barrier: 3.16 ± 0.03 eV
reaction energy: 0.49 ± 0.03 eV

---

reactant: C[C@H](CP)[C@:1]1([OH:2])[CH2:3][SiH2:4]1
product: CC(CP)[C:1](=[CH2:3])[SiH2:4][OH:2]
bonds: broken C1-O2, C3-Si4; formed O2-Si4
barrier: 1.94 ± 0.03 eV
reaction energy: -2.17 ± 0.03 eV

reactant: C[C@H](CP)[C@@:1]1([OH:2])[SiH2][CH2:3]1
product: CC(CP)[C:1]([SiH2][CH3:3])=[O:2]
bonds: broken C1-C3, O2-H4; formed C3-H4
barrier: 2.02 ± 0.09 eV
reaction energy: -1.20 ± 0.03 eV

reactant: C[C@H](CP)[C@@:1]1([OH:2])[SiH2][CH2:3]1
product: CC(CP)[C:1]1=[CH:3][SiH2]1.[OH2:2]
bonds: broken C1-O2, C3-H4; formed O2-H4
barrier: 2.95 ± 0.02 eV
reaction energy: 0.55 ± 0.02 eV

reactant: C[C@@H:1](CP)[C@@:2]1([OH:3])C[SiH2]1
product: C1[SiH2][C:2]1=[O:3].C[CH2:1]CP
bonds: broken C1-C2, O3-H4; formed C1-H4
barrier: 4.17 ± 0.02 eV
reaction energy: 1.07 ± 0.03 eV

---

reactant: CCC1=C[CH2:1][CH2:2][S:3][CH:4]1N
product: CC/C(C=[CH2:1])=[CH:4]\N.[CH2:2]=[S:3]
bonds: broken C1-C2, S3-C4
barrier: 1.95 ± 0.03 eV
reaction energy: 1.78 ± 0.03 eV

reactant: CCC1=C[CH2:1]CS[CH:2]1[NH2:3]
product: CCC1=[CH:2]SC[CH:1]=C1.[NH3:3]
bonds: broken C1-H4, C2-N3; formed N3-H4
barrier: 2.53 ± 0.03 eV
reaction energy: 0.49 ± 0.03 eV

reactant: CCC1=C[CH2:1]C[S:2][CH:3]1N
product: CCC(/C=[CH:1]\C[SH:2])=[CH:3]\N
bonds: broken C1-H4, S2-C3; formed S2-H4
barrier: 2.59 ± 0.03 eV
reaction energy: 0.69 ± 0.03 eV

reactant: CCC1=CCC[S:1][CH:2]1[NH2:3]
product: CC/C(=C/CC[SH:1])[CH:2]=[NH:3]
bonds: broken S1-C2, N3-H4; formed S1-H4
barrier: 2.61 ± 0.03 eV
reaction energy: 0.64 ± 0.03 eV

reactant: CC[C:1]1=[CH:2]CCSC1[NH2:3]
product: CC[C@@:1]12[C@@H](SCC[CH2:2]1)[NH:3]2
bonds: broken N3-H4; formed C1-N3, C2-H4
barrier: 3.24 ± 0.03 eV
reaction energy: 0.51 ± 0.03 eV

reactant: CCC1=C[CH2:1][CH2:2][S:3]C1N
product: CC/C(=C/[CH:1]=[CH2:2])C(N)[SH:3]
bonds: broken C1-H4, C2-S3; formed S3-H4
barrier: 3.45 ± 0.03 eV
reaction energy: 0.84 ± 0.03 eV

---

reactant: C[C@H]1OC(=[CH2:1])[O:4][C@@H:2]1[OH:3]
product: CC(OC([CH3:1])=[O:4])[CH:2]=[O:3]
bonds: broken C2-O4, O3-H5; formed C1-H5
barrier: 1.66 ± 0.01 eV
reaction energy: -0.76 ± 0.01 eV

reactant: C=C1O[C@H](C)[C@@H:1]([OH:2])[O:3]1
product: C=C(OC(C)[CH:1]=[O:2])[OH:3]
bonds: broken C1-O3, O2-H4; formed O3-H4
barrier: 2.16 ± 0.01 eV
reaction energy: 0.44 ± 0.01 eV

reactant: C[C@H]1OC(=[CH2:1])[O:3][C@@H:2]1O
product: C[C@H]1OC(=[O:3])[CH2:1][C@H:2]1O
bonds: broken C2-O3; formed C1-C2
barrier: 2.84 ± 0.02 eV
reaction energy: -1.05 ± 0.01 eV

reactant: C=C1O[C@H](O)[C@@H:2]([CH3:3])[O:1]1
product: C=C(OC(O)[CH:2]=[CH2:3])[OH:1]
bonds: broken O1-C2, C3-H4; formed O1-H4
barrier: 2.98 ± 0.01 eV
reaction energy: 0.67 ± 0.01 eV

reactant: C=C1O[C@H:1](C)[C@@H:2]([OH:3])O1
product: C=C1O[C:1](C)=[CH:2]O1.[OH2:3]
bonds: broken C1-H4, C2-O3; formed O3-H4
barrier: 3.29 ± 0.01 eV
reaction energy: 0.77 ± 0.01 eV

---

reactant: C[C:1]1=[CH:2]CCC(C[NH2:3])C1=O
product: C[C@H:1]1C(=O)[C@H]2CC[C@@H:2]1[NH:3]C2
bonds: broken N3-H4; formed C1-H4, C2-N3
barrier: 2.25 ± 0.03 eV
reaction energy: -0.04 ± 0.03 eV

reactant: C[C:1]1=[CH:2]CCC(C[NH2:3])C1=O
product: C[C@@:1]12C(=O)[C@@H](CC[CH2:2]1)C[NH:3]2
bonds: broken N3-H4; formed C1-N3, C2-H4
barrier: 2.92 ± 0.03 eV
reaction energy: -0.09 ± 0.03 eV

reactant: C[C:1]1=[CH:2]CC[CH:3](CN)C1=O
product: C[C@@:1]12C(=O)[C@:3]1(CN)CC[CH2:2]2
bonds: broken C3-H4; formed C1-C3, C2-H4
barrier: 3.87 ± 0.09 eV
reaction energy: 1.30 ± 0.03 eV

reactant: CC1=CCC[CH:1]([CH2:2][NH2:3])C1=O
product: CC1=CCC[CH2:1]C1=O.[CH2:2]=[NH:3]
bonds: broken C1-C2, N3-H4; formed C1-H4
barrier: 4.49 ± 0.03 eV
reaction energy: 1.04 ± 0.03 eV

---

reactant: C=CC[C:1](C)([NH2:2])[O:3]CN
product: C=CC[C:1](C)=[NH:2].NC[OH:3]
bonds: broken C1-O3, N2-H4; formed O3-H4
barrier: 2.18 ± 0.03 eV
reaction energy: 0.60 ± 0.03 eV

reactant: C[C:3](OCN)([CH2:2]C=[CH2:1])[NH2:4]
product: C([CH3:1])=[CH2:2].C[C:3](OCN)=[NH:4]
bonds: broken C2-C3, N4-H5; formed C1-H5
barrier: 2.34 ± 0.03 eV
reaction energy: 0.26 ± 0.03 eV

reactant: CC(C[CH:2]=[CH2:1])(OCN)[NH2:3]
product: C[C@@]1(OCN)C[C@H:2]([CH3:1])[NH:3]1
bonds: broken N3-H4; formed C1-H4, C2-N3
barrier: 3.29 ± 0.03 eV
reaction energy: 0.19 ± 0.03 eV

---

reactant: CCC(C)(C)O[C@H:1]1C[C@@H:2]1[CH3:3]
product: CCC(C)(C)O[CH2:1]C[CH:2]=[CH2:3]
bonds: broken C1-C2, C3-H4; formed C1-H4
barrier: 2.93 ± 0.02 eV
reaction energy: -0.20 ± 0.02 eV

reactant: CCC(C)(C)O[C@H:1]1[CH2:2][C@@H:3]1C
product: CCC(C)(C)O[CH2:1]/[CH:2]=[CH:3]/C
bonds: broken C1-C3, C2-H4; formed C1-H4
barrier: 3.02 ± 0.02 eV
reaction energy: -0.25 ± 0.02 eV

reactant: CCC(C)(C)O[C@H:1]1[CH2:2][C@@H:3]1C
product: CCC(C)(C)O/[C:1]([CH3:2])=[CH:3]/C
bonds: broken C1-H4, C2-C3; formed C2-H4
barrier: 3.13 ± 0.09 eV
reaction energy: -0.40 ± 0.02 eV

reactant: CCC(C)(C)O[C@H]1[CH2:1][C@@H:2]1[CH3:3]
product: CCC(C)(C)OC([CH3:1])[CH:2]=[CH2:3]
bonds: broken C1-C2, C3-H4; formed C1-H4
barrier: 3.38 ± 0.09 eV
reaction energy: -0.25 ± 0.02 eV